Lowest calculated barriers found (gas phase, electronic energies; reactants and products apart; closed-shell steps only; from a machine-learned potential)

O=C1[BH2-][N+](=S)C1.O[C@@H]1P[C@@]1(O)F
  O[C@@H]1P[C@]1(F)O[C@]1(O)[BH2-][N+](=S)C1   Ea = 34.0 ± 0.8 kcal/mol, energy change -11.3 ± 0.9 kcal/mol  (addition)

---

CC1=NCC(C)/C1=C\CO
  C=C1C(C)=NCC1C.C=O   Ea = 71.5 ± 2.2 kcal/mol, energy change +19.7 ± 0.7 kcal/mol  (loss of formaldehyde)

---

OC1=C(F)CC=N1
  OC1=NCC=C1F   Ea = 26.2 ± 0.5 kcal/mol, energy change -10.7 ± 0.5 kcal/mol  ([1,5] hydrogen shift)
  OC1=NC=CC1F   Ea = 34.1 ± 0.5 kcal/mol, energy change -4.3 ± 0.5 kcal/mol  ([1,5] hydrogen shift)
  [O-]C1=C(F)CC=[NH+]1   Ea = 50.0 ± 0.5 kcal/mol, energy change +19.9 ± 0.5 kcal/mol  ([1,3] hydrogen shift)